Calculated reaction energies (electronic energies, gas phase; products apart; closed-shell steps only; ±0.6 kcal/mol)

Start: C=C(PBr)SCC1=[S+][BH2-]1
→ C=C1[BH2-][S+]=C(PBr)CS1: ΔE -14.1 kcal/mol
→ BC1CSC(=C)P(Br)S1: ΔE -24.1 kcal/mol
→ BrP1CC1SCC1=[S+][BH2-]1: ΔE -3.1 kcal/mol
→ C=C(S)P(Br)[S+]1[BH2-]C1=C: ΔE -9.6 kcal/mol
→ B/C(S)=C\SC(=C)PBr: ΔE +2.5 kcal/mol


Start: C[C@H]1[C@H](C)O[SiH2]O[C@@H]1C
→ C=C[C@@H](C)[C@H](C)O[SiH2]O: ΔE +9.2 kcal/mol
→ C/C=C(\C)C(C)O[SiH2]O: ΔE +7.9 kcal/mol
→ CC(=O)[C@@H](C)[C@H](C)O[SiH3]: ΔE +37.8 kcal/mol
→ CC[C@@H](C)[C@H](C)O[SiH]=O: ΔE +15.0 kcal/mol


Start: N[C@@]12O[C@@H]1/C2=C(\F)Cl
→ N[C]/C(C=O)=C(/F)Cl: ΔE -41.8 kcal/mol
→ NC(=O)C=C=C(F)Cl: ΔE -70.2 kcal/mol


Start: CP(C)C(CO)CO
→ C=CCO.CP(C)O: ΔE +5.0 kcal/mol
→ C=C(CO)P(C)C.O: ΔE +11.7 kcal/mol
→ C=O.CP(C)CCO: ΔE +18.8 kcal/mol
→ CP(C)C(C=O)CO.[H][H]: ΔE +23.3 kcal/mol


Start: C#C[C@@]1(CC)S[C@]1(C)F
→ C#C/C(=C/C)C(C)(F)S: ΔE +3.2 kcal/mol


Start: FC1NCOC2=C1NC2
→ C=C1OCNC(F)C1=N: ΔE -21.4 kcal/mol
→ C=N.O=C1CN/C1=C/F: ΔE +19.3 kcal/mol
→ C1=NCOC2=C1NC2.F: ΔE +16.5 kcal/mol
→ C=NC(F)C1=C(O)CN1: ΔE +5.8 kcal/mol
→ C=N.O=C1CN/C1=C\F: ΔE +15.9 kcal/mol
→ C=N[C@@H](F)[C@@H]1NCC1=O: ΔE -8.9 kcal/mol
→ C=N[C@@H](F)[C@H]1NCC1=O: ΔE -9.4 kcal/mol
→ F[C@@H]1NCO[C@@]23CN2[C@@H]13: ΔE +8.5 kcal/mol


Start: O=C=C1CCCC1=O
→ O=C=C1CCC=C1O: ΔE +17.0 kcal/mol
→ O=C=CCCC=C=O: ΔE +28.6 kcal/mol
→ O=C=C=CCCC=O: ΔE +40.5 kcal/mol
→ O=C[C@@]12C[C@@H]1CC2=O: ΔE +29.8 kcal/mol
→ O=C1C(=O)[C@@H]2CC[C@H]12: ΔE +33.4 kcal/mol
→ O=C=C1C[C@@H]2C[C@]12O: ΔE +53.7 kcal/mol


Start: C=CC(N)(BS)CCN
→ C=C([BH2-]S)C(=[NH2+])CCN: ΔE +16.1 kcal/mol
→ C[C@@H]1NCC[C@]1(N)BS: ΔE -13.9 kcal/mol
→ C=[C-]C([NH3+])(BS)CCN: ΔE +57.0 kcal/mol
→ C=CC(C)(N)BS.C=N: ΔE +20.7 kcal/mol
→ C=CC(=N)BS.CCN: ΔE +16.2 kcal/mol
→ C=C.N=C(BS)CCN: ΔE +19.8 kcal/mol